Computed reactions, easiest found (gas phase, electronic energies; relative to separate molecules; closed-shell steps only; from a machine-learned potential, ±3 kJ/mol)

{"reactant": "C=Cc1ccc(C)cc1.NO", "reactions_kj_mol": [{"product": "Cc1ccc(CCNO)cc1", "barrier": 214, "reaction_energy": -79, "type": "addition"}, {"product": "Cc1ccc(C(C)NO)cc1", "barrier": 224, "reaction_energy": -88, "type": "addition"}, {"product": "Cc1ccc(CCON)cc1", "barrier": 228, "reaction_energy": -60, "type": "addition"}, {"product": "C/C=C1\\C=CC(C)=CC1NO", "barrier": 324, "reaction_energy": 41, "type": "addition"}]}